Calculated reactions, lowest barriers found (gas phase, no zero-point energy; reactants and products apart; closed-shell steps only)

reaction, barrier, reaction energy (kcal/mol)
C=C(C)[C@](C)(F)C1=C[C@@H]1CC >> CC[C@H]1[C@@H]2C[C@@]3(C)[C@](C)(F)[C@@]123  64 ± 2  +17 ± 1
CC[NH+]1[BH2-]C(C)(P(N)O)O1 >> BNCC.CC(=O)P(N)O  35 ± 2  -45 ± 1
CC[NH+]1[BH2-]C(C)(P(N)O)O1 >> B[NH+](CC)OC(C)P(N)[O-]  58 ± 1  +47 ± 1
C=NCC(=C)O.NC1OC=C1O >> C=NCC(=O)C[C@]1(O)CO[C@H]1N  31 ± 1  -43 ± 1
C=C1C[PH]#[N+]C(C)=C1[O-] >> C=C1CP=[NH+]C(C)=C1[O-]  48 ± 1  +8 ± 1
C=C1C[PH]#[N+]C(C)=C1[O-] >> C=C(C)/C([O-])=C(/C)[N+]#P  54 ± 1  +19 ± 1
C=C1C[PH]#[N+]C(C)=C1[O-] >> C=C1CP=NC(C)=C1O  61 ± 2  +7 ± 1
C=C1C[PH]#[N+]C(C)=C1[O-] >> C=C1CC(C)(N=P)C1=O  63 ± 1  +35 ± 1
[BH3-][O+]1CC1NC(C)=O >> BOCCNC(C)=O  16 ± 1  -58 ± 1
[BH3-][O+]1CC1NC(C)=O >> [BH3-][NH+](C(C)=O)C1CO1  18 ± 1  +1 ± 1
[BH3-][O+]1CC1NC(C)=O >> [BH3-]OC1COC(C)=[NH+]1  27 ± 1  -7 ± 1
[BH3-][O+]1CC1NC(C)=O >> BOC(C)NC(C)=O  42 ± 1  -64 ± 1
[BH3-][O+]1CC1NC(C)=O >> [BH3-][O+]1CC1/N=C(\C)O  44 ± 1  +10 ± 1
[BH3-][O+]1CC1NC(C)=O >> [BH3-][OH+]C[C]NC(C)=O  59 ± 1  +32 ± 1
O=CC1(Br)C=C1 >> O=CC1=CC1Br  30 ± 1  +2 ± 1
O=CC1(Br)C=C1 >> Brc1ccoc1  40 ± 2  -44 ± 1
O=CC1(Br)C=C1 >> BrC1=CC1.[C-]#[O+]  56 ± 1  +7 ± 1
O=CC1(Br)C=C1 >> BrC1=C[C@H]2O[C@@H]12  69 ± 1  +19 ± 1